Lowest calculated barriers found (gas phase, no zero-point energy; products apart; machine-learned potential)

CCC12CPCC(C)=C1C2
→ C=C1CPCC(CC)=C1C: activation energy 47.0 ± 2.1 kcal/mol, ΔE -25.8 ± 0.7 kcal/mol
→ C=C(C)C1=C(CC)C1.C=P: activation energy 60.8 ± 0.7 kcal/mol, ΔE 50.0 ± 0.7 kcal/mol